Easiest reactions found, calculated (gas phase, electronic energies; relative to separate molecules; products apart, ions in contact)

Reactions of S=C1COCCC1CCl
→ C=C(S)C(CCl)CC=O: barrier 53.7 ± 0.6 kcal/mol; ΔE 1.5 ± 0.6 kcal/mol
→ C=C1CCOCC1=S.Cl: barrier 56.8 ± 0.6 kcal/mol; ΔE 14.7 ± 0.6 kcal/mol  (loss of hydrogen chloride)
→ SC1=C(CCl)CCOC1: barrier 58.3 ± 0.7 kcal/mol; ΔE -2.4 ± 0.6 kcal/mol  ([1,3] hydrogen shift)
→ S=C1C[O+]2CCC1C2.[Cl-]: barrier 73.0 ± 0.6 kcal/mol; ΔE 51.0 ± 0.7 kcal/mol  (loss of chloride)
→ C=CC(CCl)C(=S)CO: barrier 79.5 ± 0.6 kcal/mol; ΔE 9.6 ± 0.6 kcal/mol
→ CCC(CCl)C(=S)C=O: barrier 91.9 ± 2.1 kcal/mol; ΔE -1.4 ± 0.6 kcal/mol

Reactions of C#CC[C@]1(Br)OC[C@@H]1CC
→ Br.C#C/C=C1/OCC1CC: barrier 31.8 ± 0.7 kcal/mol; ΔE 16.2 ± 0.7 kcal/mol  (loss of hydrogen bromide)
→ Br.C#C/C=C1\OCC1CC: barrier 32.9 ± 0.8 kcal/mol; ΔE 17.4 ± 0.7 kcal/mol  (loss of hydrogen bromide)
→ C#CCC(=O)Br.C=CCC: barrier 63.0 ± 0.7 kcal/mol; ΔE 3.3 ± 0.7 kcal/mol  (retro-[2+2] cycloaddition)
→ C#CC/C(Br)=C\CC.C=O: barrier 67.2 ± 2.1 kcal/mol; ΔE 18.0 ± 0.7 kcal/mol  (retro-[2+2] cycloaddition)
→ C#C/C=C(/Br)C(CC)CO: barrier 69.5 ± 0.7 kcal/mol; ΔE -4.1 ± 0.7 kcal/mol
→ C=C1CC[C@H]2CO[C@@]2(Br)C1: barrier 71.2 ± 2.1 kcal/mol; ΔE -32.4 ± 0.7 kcal/mol
→ C=C1C[C@]2(Br)O[C@H]1[C@@H]2CC: barrier 85.7 ± 2.2 kcal/mol; ΔE -17.6 ± 0.7 kcal/mol

Reactions of CO/C(=C(\C)S)C1OCSO1
→ CO/C(=C/OCSO)C(C)=S: barrier 29.9 ± 0.8 kcal/mol; ΔE 4.5 ± 0.8 kcal/mol
→ CO/C(=C\OSCO)C(C)=S: barrier 32.6 ± 0.8 kcal/mol; ΔE 4.6 ± 0.8 kcal/mol
→ C=C(S)/C(=C/OCSO)OC: barrier 53.6 ± 0.8 kcal/mol; ΔE 9.2 ± 0.8 kcal/mol

Reactions of C=C(F)N=O.FC1CONS1
→ C/C(F)=N/[O-].FC1CON=[S+]1: barrier 29.5 ± 2.1 kcal/mol; ΔE 6.7 ± 2.1 kcal/mol  (hydrogen transfer between molecules)
→ O/N=C(/F)C[C@H]1ONS[C@@H]1F: barrier 38.1 ± 2.1 kcal/mol; ΔE -43.4 ± 0.8 kcal/mol  (addition)
→ O=N[C@H](F)CN1OC[C@H](F)S1: barrier 39.0 ± 0.8 kcal/mol; ΔE -18.0 ± 0.8 kcal/mol  (addition)
→ C=C(F)[N-]O.FC1=[S+]NOC1: barrier 44.1 ± 2.1 kcal/mol; ΔE 38.2 ± 2.1 kcal/mol  (hydrogen transfer between molecules)
→ C/C(F)=N\[O-].FC1=[S+]NOC1: barrier 46.5 ± 2.1 kcal/mol; ΔE 33.1 ± 2.1 kcal/mol  (hydrogen transfer between molecules)

Reactions of C[C@H]1C[C@H](CCO)C=N1
→ C[C@H]1C[C@@H]2CCO[C@@H]2N1: barrier 49.5 ± 0.6 kcal/mol; ΔE -8.5 ± 0.6 kcal/mol
→ C=CO.CC1CC=CN1: barrier 67.2 ± 0.6 kcal/mol; ΔE 26.5 ± 0.6 kcal/mol
→ C[C@H]1C[C@H](CCO)[C]N1: barrier 78.6 ± 0.6 kcal/mol; ΔE 33.4 ± 0.6 kcal/mol  ([1,2] hydrogen shift)
→ CC1=NC=CC1.CCO: barrier 80.9 ± 0.7 kcal/mol; ΔE 16.9 ± 0.6 kcal/mol  (loss of ethanol)
→ C/C=N\C=C(/C)CCO: barrier 92.6 ± 0.6 kcal/mol; ΔE 16.6 ± 0.6 kcal/mol

Reactions of CCCC(CC=O)ON
→ CCC[C@H]1C[C@@H](O)NO1: barrier 34.0 ± 0.6 kcal/mol; ΔE -9.0 ± 0.6 kcal/mol
→ C=C(CCC)ON.C=O: barrier 68.7 ± 0.7 kcal/mol; ΔE 27.8 ± 0.6 kcal/mol  (loss of formaldehyde)
→ CCCC(=O)CC=O.N: barrier 76.3 ± 0.6 kcal/mol; ΔE -35.1 ± 0.6 kcal/mol  (loss of ammonia)

Reactions of BNC(C)SC
→ C/C=[NH+]/[BH2-]SC: barrier 31.1 ± 0.4 kcal/mol; ΔE 8.6 ± 0.4 kcal/mol  ([1,3] shift of a group)
→ CC1NBCS1.[H][H]: barrier 55.2 ± 0.4 kcal/mol; ΔE 9.0 ± 0.4 kcal/mol  (loss of hydrogen)
→ BN=CC.CS: barrier 65.2 ± 0.4 kcal/mol; ΔE 28.6 ± 0.4 kcal/mol  (loss of methanethiol)
→ BNC=C.CS: barrier 66.5 ± 2.0 kcal/mol; ΔE 23.0 ± 0.4 kcal/mol  (loss of methanethiol)

Reactions of O=C=C(N=O)C1OC1=O
→ O=NC1=CC(=O)OC1=O: barrier 10.6 ± 0.6 kcal/mol; ΔE -40.3 ± 2.1 kcal/mol  ([3,3] sigmatropic shift)
→ O=C=C(C=O)N=O.[C-]#[O+]: barrier 26.7 ± 0.6 kcal/mol; ΔE -15.4 ± 0.6 kcal/mol  (retro-[2+1] cycloaddition)
→ O=NC1=COC(=O)C1=O: barrier 48.4 ± 0.7 kcal/mol; ΔE -24.1 ± 0.6 kcal/mol  ([1,3] shift of a group)